Computed activation energies (gas phase, no zero-point energy)

C[Si](C)(C)CC(=S)C1CO1

| product | barrier (kJ/mol) |
|---|---|
| C[Si](C)(C)CC(=S)CC=O | 208 ± 9 |
| C[Si](C)(C)C/C(S)=C1/CO1 | 255 ± 3 |
| CC(=O)C(=S)C[Si](C)(C)C | 269 ± 9 |
| C[Si](C)(C)C/C(S)=C/C=O | 323 ± 9 |

* * *

COCC(=S)C(N)=O

| product | barrier (kJ/mol) |
|---|---|
| C=C(S)C(N)=O.C=O | 167 ± 2 |
| CO/C=C(/[S-])C(=[NH2+])O | 183 ± 2 |
| COCC(=S)C(=N)O | 203 ± 2 |
| COCC1(S)OC1=N | 216 ± 2 |
| COCC1(S)NC1=O | 230 ± 2 |
| CO/C=C(/S)C(N)=O | 239 ± 2 |
| COCC=S.N=C=O | 345 ± 2 |